Loss of hydrogen sulfide: 12 computed examples (gas phase, no zero-point energy; products apart; closed-shell steps only)

reaction energy, barrier in kcal/mol
CNO[C@@H](F)C[C@@H](C)S → C=CCC(F)ONC.S: 23 ± 1, 76 ± 1
CC[C@@H](C)S[C@H](S)CCl → CCC(C)S/C=C\Cl.S: 19 ± 1, 62 ± 1
CCC(O)CS → C=C(O)CC.S: 17 ± 1, 78 ± 2
CC(O)S → C=CO.S: 21 ± 1, 62 ± 1
COCC(C)(S)CC=O → CO/C=C(/C)CC=O.S: 17 ± 1, 65 ± 1
CC(CS)/C(F)=C/O → C=C(C)/C(F)=C/O.S: 16 ± 1, 78 ± 1
CC=C=CCS → C=CC#CC.S: 17 ± 1, 58 ± 1
CC1(C)C[C@@H](S)[C@](C)(N)O1 → CC1(C)C=CC(C)(N)O1.S: 17 ± 1, 71 ± 1
CC#CCC(S)OCO → CC#C/C=C/OCO.S: 20 ± 1, 60 ± 1
CCC(N)CC(C)(C)S → C=C(C)CC(N)CC.S: 20 ± 1, 64 ± 1
COCO[C@@H](O)[C@H](C)S → C=CC(O)OCOC.S: 22 ± 1, 79 ± 1
SC1COCCN1 → C1=NCCOC1.S: 18 ± 1, 41 ± 1